[1,5] shift of a group, calculated barrier and reaction energy (electronic energies, gas phase; closed-shell steps only)

(barrier, reaction energy; kcal/mol)
C/C(CBr)=C(\O)C=S>>C=C(C)/C(O)=C\SBr  31.9 ± 0.6  +8.6 ± 0.6
C=C(C=O)/C=C1\NC1CO>>O=CC1=C/C(=C/CO)NC1  38.2 ± 2.1  -36.2 ± 0.7
CC1=C(Cl)C(=O)CO1>>CC(=O)/C(Cl)=C1\CO1  52.5 ± 0.6  +38.2 ± 0.6
CCc1c(C)c(C)cn1C>>CCC1=NC(C)C(C)=C1C  60.0 ± 0.7  +1.3 ± 0.7
O=C(O)N=C=C(F)C1=CCO1>>N#C/C(F)=C1\OCC1C(=O)O  62.9 ± 0.8  -36.8 ± 0.8
CC(Cl)C/C(CO)=N\C#N>>C=C(CO)N=C=NC(C)Cl  77.3 ± 2.1  +16.3 ± 0.7